Loss of ethanol, calculated (electronic energies, gas phase; products apart, ions in contact; closed-shell steps only)

(barrier, reaction energy; kcal/mol)
CCO[C@@H](O)C[C@@H](C)C#N → CC(C#N)CC=O.CCO: 46.8 ± 0.7, 15.2 ± 0.7
CCON(NC)C(P)Cl → C/N=N/C(P)Cl.CCO: 35.3 ± 0.7, -14.7 ± 0.6
CCON(NC)C(P)Cl → C/N=N\C(P)Cl.CCO: 46.1 ± 2.1, -3.2 ± 0.6
CC(O)/C(O)=N\N → CCO.NN=C=O: 91.3 ± 0.5, 16.7 ± 0.5
C/C([O-])=C\C(=O)CCO → CC([O-])=C=C=O.CCO: 80.4 ± 0.4, 31.1 ± 0.4
CCON(NC)C(P)Cl → CCO.CNN1PC1Cl: 39.5 ± 0.6, -5.5 ± 0.6